Lowest calculated barriers found (gas phase, electronic energies; products apart; ±0.5 kcal/mol)

product, barrier, reaction energy (kcal/mol)

Reactions of CC(=O)N1CC1
CC1=NCCO1	44	-17  ([1,3] shift of a group)
C=C/N=C(/C)O	56	-9
C1CN1.C=C=O	66	35  (loss of ketene)
C=C([O-])[NH+]1CC1	66	34  ([1,3] hydrogen shift)
C=C(O)N1CC1	70	20  ([1,3] hydrogen shift)